Easiest reactions found, calculated (electronic energies, gas phase; relative to the pair in contact; products in contact; closed-shell steps only; ±0.5 kcal/mol)

**CS/C([O-])=C\F.N**

| product | barrier (kcal/mol) | reaction energy (kcal/mol) | kind |
|---|---|---|---|
| CS/C([O-])=C\N.F | 63.6 | -21.1 |  |
| C[S-].NCF.[C-]#[O+] | 68.9 | -5.2 | loss of carbon monoxide |